Easiest reactions found, calculated (gas phase, electronic energies; products apart; from a machine-learned potential)

C/C=C(\O)[BH2-]OC1=[N+]=CC1O

| product | barrier (kcal/mol) | reaction energy (kcal/mol) |
|---|---|---|
| C/C=C1/[BH2-]OC(C(O)C=N)=[O+]1 | 40.8 ± 0.8 | -42.6 ± 0.8 |

COC1(F)NS1

| product | barrier (kcal/mol) | reaction energy (kcal/mol) |
|---|---|---|
| CO/C(F)=[NH+]\[S-] | 16.1 ± 0.5 | +1.7 ± 0.4 |
| CO/C(F)=[NH+]/[S-] | 21.1 ± 0.4 | +3.8 ± 0.4 |
| COC1=NS1.F | 47.5 ± 0.4 | +17.1 ± 0.4 |
| CO.FC1=NS1 | 64.0 ± 0.4 | +33.5 ± 0.4 |
| CF.O=C1NS1 | 78.0 ± 0.4 | +9.2 ± 0.4 |

C=C1C2NN12

| product | barrier (kcal/mol) | reaction energy (kcal/mol) |
|---|---|---|
| C=C=NC=N | 12.3 ± 0.4 | -58.5 ± 0.3 |
| C=C=CN=N | 34.2 ± 0.5 | -28.8 ± 0.3 |